Computed activation energies (electronic energies, gas phase)

FC/N=C(/F)N1CS1

| product | barrier (kcal/mol) | kind |
|---|---|---|
| F/C=N\C(F)=N/CS | 38.7 ± 2.1 |  |
| F/C=N/C(F)=N/CS | 39.0 ± 0.6 |  |